Calculated relative energies of isomers, kcal/mol (gas phase, no zero-point energy; best shapes found; ±0.5 kcal/mol)

| isomer | energy |
|---|---|
| COC1OCC(C)(C)C1=O | 0.0 |
| C=C1COCC(OC)OC1 | 25.9 |
| C=C(C)COC(C=O)OC | 26.7 |

| isomer | energy |
|---|---|
| C=CP(C)C | 0.0 |
| CC1CP1C | 0.2 |
| C=P(C)=CC | 33.8 |

| isomer | energy |
|---|---|
| C=Cc1ccc(F)cc1 | 0.0 |
| C=C=C1C=CC(F)C=C1 | 41.0 |
| FC1=CC2CC=C2C=C1 | 43.9 |

| isomer | energy |
|---|---|
| C[C@@H]1CCC[C@@H]1N | 0.0 |
| NCC1CCCC1 | 2.9 |
| C1CCCNCC1 | 9.4 |
| C=CCCCCN | 19.2 |
| C[C@@H]1CC[C@H]1CN | 19.9 |

| isomer | energy |
|---|---|
| O=NCC(=O)/C=C\O | 0.0 |
| CC(=O)/C=C\ON=O | 3.9 |
| CC(O)=C=CON=O | 30.2 |

| isomer | energy |
|---|---|
| CCC(CN)[SiH2]O | 0.0 |
| NCCCCO[SiH3] | 21.3 |
| NC(C[SiH3])CCO | 41.9 |
| NCC([SiH3])CCO | 43.9 |